Ring opening, calculated barrier and reaction energy (gas phase, no zero-point energy)

(barrier, reaction energy; kJ/mol)
N=C1CC=C1C(=S)Cl → C=CC(=C=N)C(=S)Cl: 138 ± 2, 9 ± 2
CP1C(C[SiH3])N1N → C/P=[N+](\N)[CH-]C[SiH3]: 188 ± 9, 45 ± 2
CBOC1(F)NS1 → CBO/C(F)=[NH+]\[S-]: 120 ± 2, 16 ± 2
CCCPC1C=C1N → CCCP/C=C\[C]N: 111 ± 2, 5 ± 2
CC1(O)CC2=C1CC2 → C=C1CC/C1=C(/C)O: 97 ± 1, -178 ± 1
CC1(O)CC2=C1CC2 → C=C1CC(C)(O)C1=C: 122 ± 1, -165 ± 1
CC#CNC1ON1C → CC#CN/C=[N+](/C)[O-]: 150 ± 2, -49 ± 2
CCN1CC1O → [CH2-]/[N+](=C\O)CC: 207 ± 2, 94 ± 2
CC1(CF)CC=C1Br → C=C/C(Br)=C(/C)CF: 148 ± 2, -20 ± 2
N[C@@]12C[C@@H]1NC=C2N=O → NC1=C(N=O)[CH-][NH+]=CC1: 45 ± 3, 21 ± 3